Addition, calculated barrier and reaction energy (gas phase, electronic energies; relative to separate molecules; closed-shell steps only; machine-learned potential, ±0.8 kcal/mol)

barrier, reaction energy in kcal/mol
- C=C1OC1(C)Cl.CC1CP1 → C[C@@H]1CP1[C@@]1(C)O[C@]1(C)Cl: 43, -38
- C=CN1NN1.N=C(C=C=O)N=O → N=C(C#COCCN1NN1)N=O: 51, 21
- CC1CC1=N.O=CS → C[C@@H]1C[C@@]1(N)SC=O: 16, -35
- Fc1noson1Cl.N[C@]12C[C@]1(P)C2 → F[C@@]1(N[C@]23C[C@@]2(P)C3)NOSON1Cl: 34, -17
- C/N=C(/C)CS.C=C(Cl)C(N)F → C/N=C(/C)CS[C@@](C)(Cl)[C@H](N)F: 47, -24
- C#CCl.C1=CB2CC2C1 → C=C(Cl)[C@@H]1C=C[C@@H]2CB21: 36, -46